Isomers, calculated energies in kcal/mol (electronic energies, gas phase; best shapes found; from a machine-learned potential)

C=C1CS[C@@H](CN)[C@@H]1Br < CC1(C)NCC(=S)C1Br < CC1(C)S/C(=C/N)C1Br < C=C(C)C(Br)C(=S)CN < C=C(C)/C(Br)=C(\S)CN
0.0, 0.5 ± 0.7, 5.4 ± 0.6, 14.6 ± 0.6, 15.0 ± 0.6

CS(=O)CF < [CH2-][S+](O)CF < C[S+](O)[CH-]F
0.0, 27.3 ± 0.4, 29.1 ± 0.3

C=C/C=N/NC(=S)C#CN < C/C=C/N=N/C(=S)C#CN < C/C=C/N=N/C(S)=C=C=N < CC=C=NNC(=S)C#CN < C/C=C/N=N/C1=C(C=N)S1 < C/C=C/[N+]1=NC([S-])=C=C1N
0.0, 13.7 ± 0.7, 15.1 ± 0.7, 15.4 ± 0.7, 27.6 ± 0.7, 28.6 ± 2.2

C[C@@H]1[C@@H](CF)P1C < C/C=C(/F)CPC < C/C=C(/CF)PC < CC/C(CF)=P/C
0.0, 0.2 ± 0.5, 3.1 ± 0.5, 4.8 ± 0.5

O=COCC(O)CCl < O=COC(CO)CCl < O[C@@H]1OC[C@H](CCl)O1 < O[C@H]1OC[C@@H](Cl)CO1 < OC(O)OC/C=C\Cl
0.0, 2.3 ± 0.6, 5.5 ± 0.6, 5.6 ± 0.6, 17.6 ± 0.6

C=CCN=C=O < O=C1CC2CN12 < O=CCC1C=N1 < OC1=CC2CN12
0.0, 28.3 ± 0.4, 41.3 ± 0.4, 54.9 ± 0.4